Calculated reactions (gas phase, no zero-point energy; closed-shell steps only; from a machine-learned potential)

From C1[SiH2][C@H]2C[C@@H]1O2
- C=CC[SiH2]C=O: barrier 2.17 ± 0.09 eV
- C=C[SiH2]CC=O: barrier 2.23 ± 0.09 eV
- OC1C=C[SiH2]C1: barrier 3.49 ± 0.02 eV

* * *

From C=C1OCOC=C1C
- C=C=C(C)C=O.C=O: barrier 2.54 ± 0.01 eV  (retro-[4+2] cycloaddition)
- C=C1[C@H]2OCO[C@@]12C: barrier 3.32 ± 0.09 eV
- C=C/C(C)=C\OC=O: barrier 4.29 ± 0.02 eV